Isomers, calculated energies in kcal/mol (gas phase, no zero-point energy; best shapes found; ±0.5 kcal/mol)

N=C(F)C(F)C=O < C=C(F)/C(F)=[NH+]\[O-] < FC1=C(F)NOC1
0.0, 50.3, 54.7